Computed activation energies (electronic energies, gas phase; relative to separate molecules)

reaction, barrier (kJ/mol)
CC1(F)NC1=S.N=CC(O)=C=O>>C[C@@]1(F)C(=S)N1C(=O)[C@H](O)C=N  141 ± 4
C=C[C@@H](C)O[C@@]1(F)S[C@@H]1C>>C/C=C/CC(C)SC(=O)F  230 ± 3
C=C[C@@H](C)O[C@@]1(F)S[C@@H]1C>>C=C[C@@H](C)O[C@@](F)(S)C=C  245 ± 3
C=C[C@@H](C)O[C@@]1(F)S[C@@H]1C>>C=C[C@@H](C)O[C@@H](C)C(F)=S  257 ± 3
C=C[C@@H](C)O[C@@]1(F)S[C@@H]1C>>C=CC(C)O/C(F)=C(/C)S  296 ± 3
C[C@@]12OP1[C@H]2CO>>C/C(=C/CO)P=O  92 ± 2
C[C@@]12OP1[C@H]2CO>>C/C(=C\CO)P=O  135 ± 9
C[C@@]12OP1[C@H]2CO>>CC(=O)/P=C\CO  145 ± 2
C[C@@]12OP1[C@H]2CO>>C=CC1(C)OP1O  166 ± 3
CNC(F)(C=S)OC>>CNC(=C=S)OC.F  146 ± 2
CNC(F)(C=S)OC>>CN/C(=C\SF)OC  168 ± 2
CNC(F)(C=S)OC>>C=O.CN/C(F)=C\S  180 ± 3
CNC(F)(C=S)OC>>C/N=C(\C=S)OC.F  184 ± 2
CNC(F)(C=S)OC>>CO[C@@]1(F)NC[C@H]1S  293 ± 2